Calculated reactions (electronic energies, gas phase; ±0.7 kcal/mol)

# COC1=C(C)C2(F)OCN12
→ C=N/C(OC)=C(/C)C(=O)F: barrier 23.6 kcal/mol
→ COC1C(C)=C(F)N1C=O: barrier 52.8 kcal/mol